Isomers, calculated energies in kcal/mol (gas phase, no zero-point energy; best shapes found; from a machine-learned potential, ±0.5 kcal/mol)

COC(=O)C(C)(C)OC  0.0
COC(C)(C)C(=O)CO  7.9
COC(C)(C)C(O)C=O  10.1
COC(C)(C)C1(O)CO1  27.1

CC(=N)C1C=C1CO  0.0
C[C@@]1(N)OCC2=C[C@@H]21  13.4
C[C@@]12N[C@]3(CO1)C[C@@H]32  23.5

[NH2+]=S(Br)(=C[O-])CO  0.0
NOC(CO)SBr  14.2
NOC(Br)SCO  15.6
[NH3+]O[C-](Br)SCO  70.4

CC/C(F)=N\N  0.0
CC/C(N)=N\F  14.9
CCC(=N)NF  25.0
C/C=C(/[NH3+])[N-]F  71.2
C/C=C(\[NH3+])[N-]F  71.5

BC(=C=C=S)C=C  0.0
B/C=C/C#CC=S  0.5
BCC=C=C=C=S  6.7
S=CC#CC1BC1  13.5

CCC1=C(O)[SiH](O)CC1  0.0
CC[C@@H]1CC[Si@@H](O)C1=O  0.3
CC/C=C/C[SiH](O)C=O  18.7
CCCCC[Si](O)=C=O  29.5
CCC(C=O)CC[Si-]=[OH+]  30.6
CCC(C=O)CC[SiH]=O  31.8
CCC1CC[Si](O)=C1O  35.3